Computed activation energies (gas phase, no zero-point energy; machine-learned potential, ±0.03 eV)

reactant: CS(=O)([O:3][CH2:2][CH2:1]c1cccs1)=[O:4]
product: CS(=O)(=[O:3])[OH:4].c1csc([CH:1]=[CH2:2])c1
bonds: broken C1–H5, C2–O3; formed O4–H5
barrier: 1.93 eV

reactant: O=S(OCCc1cccs1)([CH3:1])=[O:2]
product: O=S(OCCc1cccs1)(=[CH2:1])[OH:2]
bonds: broken C1–H3; formed O2–H3
barrier: 2.97 eV

reactant: O=S(OCC[c:3]1scc[cH:4]1)([CH3:1])=[O:2]
product: O=S1(=[CH2:1])OCC[CH:3]2SC=C[CH:4]2[O:2]1
bonds: broken C1–H5; formed O2–C4, C3–H5
barrier: 3.86 eV

reactant: C[S:3](=O)(=O)[O:2][CH2:1]Cc1cccs1
product: C[SH:3](=O)=O.c1csc(C[CH:1]=[O:2])c1
bonds: broken C1–H4, O2–S3; formed S3–H4
barrier: 4.23 eV

reactant: CS(=O)(=O)OCCc1c[cH:1][cH:2][s:3]1
product: CS(=O)(=O)OCCC(C=[C:1]=[CH2:2])=[S:3]
bonds: broken C1–H4, C2–S3; formed C2–H4
barrier: 4.65 eV

---

reactant: C[S:1](=O)(OCC[SH:3])=[O:2]
product: C[S:1]1(=O)([OH:2])OCC[S:3]1
bonds: broken S3–H4; formed S1–S3, O2–H4
barrier: 2.01 eV

reactant: O=S(OCCS)([CH3:1])=[O:2]
product: O=S(OCCS)(=[CH2:1])[OH:2]
bonds: broken C1–H3; formed O2–H3
barrier: 2.97 eV

reactant: CS(=O)(=O)O[CH2:2][CH2:1][SH:3]
product: CS(=O)(=O)O[CH:2]=[CH2:1].[SH2:3]
bonds: broken C1–S3, C2–H4; formed S3–H4
barrier: 3.33 eV

reactant: O=[S:1](OCC[SH:4])([CH3:2])=[O:3]
product: O=[S:1](OCC[S:4][CH3:2])[OH:3]
bonds: broken S1–C2, S4–H5; formed C2–S4, O3–H5
barrier: 3.65 eV

reactant: C[S:1](=O)(OCC[SH:3])=[O:2]
product: C[S:1](=O)OCC[S:3][OH:2]
bonds: broken S1–O2, S3–H4; formed O2–S3, O2–H4
barrier: 3.67 eV

reactant: CS(=O)(=O)O[CH2:2][CH2:1][SH:3]
product: CS(=O)(=O)O[CH3:2].[CH2:1]=[S:3]
bonds: broken C1–C2, S3–H4; formed C2–H4
barrier: 3.76 eV

---

reactant: CS[CH:2]([CH3:1])[O:3]S(C)(=O)=[O:4]
product: CS(=O)(=[O:3])[OH:4].CS[CH:2]=[CH2:1]
bonds: broken C1–H5, C2–O3; formed O4–H5
barrier: 1.39 eV

reactant: CSC(C)OS(=O)([CH3:1])=[O:2]
product: CSC(C)OS(=O)(=[CH2:1])[OH:2]
bonds: broken C1–H3; formed O2–H3
barrier: 3.05 eV

reactant: CS[CH:1](C)O[S:2](C)(=O)=[O:3]
product: CS[C:1]1(C)O[S:2]1(C)(=O)[OH:3]
bonds: broken C1–H4; formed C1–S2, O3–H4
barrier: 3.13 eV

---

reactant: CS(=O)([O:3][CH2:2][CH2:1]Br)=[O:4]
product: Br[CH:1]=[CH2:2].CS(=O)(=[O:3])[OH:4]
bonds: broken C1–H5, C2–O3; formed O4–H5
barrier: 2.08 eV

reactant: CS(=O)(=O)O[CH2:2][CH2:1][Br:3]
product: CS(=O)(=O)O[CH:2]=[CH2:1].[BrH:3]
bonds: broken C1–Br3, C2–H4; formed Br3–H4
barrier: 2.86 eV

reactant: CS(=O)(=O)O[CH2:2][CH2:1][Br:3]
product: CS(=O)(=O)O[CH:2]([CH3:1])[Br:3]
bonds: broken C1–Br3, C2–H4; formed C1–H4, C2–Br3
barrier: 2.88 eV

reactant: O=S(OCCBr)([CH3:1])=[O:2]
product: O=S(OCCBr)(=[CH2:1])[OH:2]
bonds: broken C1–H3; formed O2–H3
barrier: 2.99 eV

reactant: C[S:2](=O)(O[CH2:1]CBr)=[O:3]
product: C[S:2]1(=O)([OH:3])O[CH:1]1CBr
bonds: broken C1–H4; formed C1–S2, O3–H4
barrier: 3.28 eV

reactant: C[S:3](=O)(=O)[O:2][CH2:1]CBr
product: BrC[CH:1]=[O:2].C[SH:3](=O)=O
bonds: broken C1–H4, O2–S3; formed S3–H4
barrier: 4.21 eV